[R]CC(=O)O with methyl vinyl ether (addition): computed barriers against R (gas phase, no zero-point energy; relative to separate molecules; lowest routes found; machine-learned potential)

R = chloromethyl: C=COC.O=C(O)CCCl → COC(C)O/C(O)=C\CCl

barrier, reaction energy (kcal/mol)
R = silyl, 39.2 ± 0.6, +4.5 ± 0.6
R = fluoromethyl, 40.4 ± 0.7, +4.7 ± 0.7
R = chloromethyl, 39.3 ± 0.7, +3.5 ± 0.7
R = formyl, 29.5 ± 0.4, -1.6 ± 0.4
R = H, 41.9 ± 0.3, +7.2 ± 0.3